Computed reactions and their energies (electronic energies, gas phase; reactants and products apart; ±0.6 kcal/mol)

reaction, reaction energy (kcal/mol)
CCC(Cl)=C=O.NC(N)(N)CO -> CC/C(Cl)=C(/O)OCC(N)(N)N | -21.1
CCC(Cl)=C=O.NC(N)(N)CO -> CCC(Cl)C(=O)NC(N)(N)CO | -47.8
C#CO[C@]1(C)N[C@@H]1C -> C=C=O.CC1=NC1C | -11.4
C#CO[C@]1(C)N[C@@H]1C -> C=C1NC1C.C=C=O | -3.8
C#CO[C@]1(C)N[C@@H]1C -> C#CO.CC1=NC1C | +22.2
C#CO[C@]1(C)N[C@@H]1C -> CC(=N)C(C)C=C=O | -53.5
C#CO[C@]1(C)N[C@@H]1C -> C#COC(C)(N)C=C | -14.2